Loss of hydrogen bromide: 12 computed examples (gas phase, electronic energies; products apart; closed-shell steps only; from a machine-learned potential)

barrier, reaction energy in kcal/mol
CCC(Br)(CC)C(C)(C)Br>>Br.C=C(C)C(Br)(CC)CC  41.1 ± 0.7  17.8 ± 0.8
O=C(Br)C1CNP(Br)O1>>Br.O=C=C1CNP(Br)O1  48.0 ± 0.6  40.9 ± 0.7
CCC[SiH](S)Br>>Br.CC/C=[SiH]\S  79.7 ± 0.4  77.0 ± 0.4
NC[C@](Cl)(Br)N[C@H](O)S>>Br.NC/C(Cl)=N/C(O)S  41.3 ± 0.7  14.7 ± 0.7
BrC1CC12CC2>>Br.C1=CC12CC2  72.0 ± 0.4  47.3 ± 0.5
O=C1C=CCC(Br)C1>>Br.O=C1C=CCC=C1  52.7 ± 0.6  15.8 ± 0.6
CCC[SiH](S)Br>>Br.CCC[SiH]=S  47.6 ± 0.4  49.2 ± 0.4
C=C(Br)[C@@]1(Br)[C@@H](C)O[C@H]1N>>Br.C=C(Br)C1=C(C)OC1N  56.2 ± 2.1  11.5 ± 0.7
O=C(Br)C1CNP(Br)O1>>Br.O=C(Br)C1CN=PO1  36.0 ± 0.7  36.3 ± 0.7
C=NC(F)(Br)C(C)C>>Br.C=NC(F)=C(C)C  49.9 ± 0.6  16.0 ± 0.6
C[C@H]1C[C@H](Br)C=C1OC=S>>Br.CC1=C(OC=S)C=CC1  33.1 ± 0.7  16.7 ± 0.7
C[C@]1(C[C@@](C)(O)Br)C=CCC1>>Br.C/C(O)=C/C1(C)C=CCC1  31.3 ± 0.8  19.9 ± 0.8